Isomers, calculated energies in kJ/mol (gas phase, no zero-point energy; best shapes found)

| isomer | energy |
|---|---|
| ClC1=C(Cl)CCCC1 | 0 |
| ClCC1=C(Cl)CCC1 | 13 ± 2 |
| C=CCC(Cl)C(=C)Cl | 101 ± 2 |

| isomer | energy |
|---|---|
| CC(=O)C(=S)N(C)S | 0 |
| C=C(O)C(=S)N(C)S | 44 ± 2 |
| C/C(O)=C(/[S-])[N+](C)=S | 72 ± 9 |
| CN(S)C1=C(O)CS1 | 102 ± 2 |
| CN(S)C1(S)CC1=O | 157 ± 2 |

| isomer | energy |
|---|---|
| C=C=Cc1ncn[nH]1 | 0 |
| C=C=Cc1nc[nH]n1 | 6 ± 2 |
| C#C/C=C1/N=CNN1 | 131 ± 2 |
| [C-]#[N+]/C(C=C=C)=N\N | 195 ± 2 |

| isomer | energy |
|---|---|
| CCC#C/C=C\N | 0 |
| CCC#C/C=C/N | 12 ± 2 |
| CCC#CCC=N | 18 ± 2 |
| CC=C=C1CC1N | 114 ± 2 |